Calculated relative energies of isomers, kcal/mol (electronic energies, gas phase; best shapes found; machine-learned potential)

| isomer | energy |
|---|---|
| C=C1CC[Si@H]2O[C@H]2C(=O)C1 | 0.0 |
| C=C1C=C(O)C(=O)[SiH2]CC1 | 9.2 ± 0.7 |
| C=C1CC[SiH2]C(=O)C1C=O | 12.4 ± 0.7 |
| C=C1CC[SiH2]C(=O)C(=O)C1 | 13.7 ± 0.7 |
| C=C1CC[SiH2]C(=C=O)OC1 | 31.1 ± 0.7 |
| C=C=CC[SiH2]C(=O)C(=C)O | 41.0 ± 0.7 |
| C=C1C=C2OC2(O)[SiH2]CC1 | 43.3 ± 0.7 |

---

| isomer | energy |
|---|---|
| O=NOC(Cl)CO | 0.0 |
| O=[N+]([O-])C(Cl)CO | 3.5 ± 0.5 |
| [O-]/[N+](O)=C(\Cl)CO | 18.3 ± 0.5 |

---

| isomer | energy |
|---|---|
| O=c1nc(F)on1Cl | 0.0 |
| O=C(F)/N=C1/ON1Cl | 23.1 ± 0.6 |
| FC1=NC2(Cl)ON2O1 | 28.7 ± 0.6 |

---

| isomer | energy |
|---|---|
| N=C(CO)[C@](N)([SiH3])C[C@H](N)Cl | 0.0 |
| N/C(=C/O)[C@](N)([SiH3])C[C@H](N)Cl | 6.5 ± 0.8 |
| N[C@H](Cl)C[C@@](N)([SiH3])[C@]1(N)CO1 | 14.8 ± 0.8 |
| N[C@H](Cl)C[C@@](N)([SiH3])[C@]1([NH3+])[CH-]O1 | 83.8 ± 0.8 |

---

| isomer | energy |
|---|---|
| C=CC(C)C(=O)CC=S | 0.0 |
| C=C/C(C)=C1/CCSO1 | 6.5 ± 0.6 |
| C/C=C(/C)C1=CCSO1 | 7.1 ± 0.6 |
| CC1=CCC12CCSO2 | 14.8 ± 0.6 |

---

| isomer | energy |
|---|---|
| CC(C)C1=NSCN1 | 0.0 |
| C=N/C(=N\S)C(C)C | 21.3 ± 2.1 |
| C=N/C(=[NH+]/[S-])C(C)C | 26.1 ± 2.1 |
| CNC(N=S)=C(C)C | 34.6 ± 2.1 |
| C/N=C1\N=[SH]CC1C | 36.8 ± 2.1 |
| C/N=C(\N=S)C(C)C | 39.1 ± 2.1 |